Calculated start, saddle point and product (gas phase, electronic energies; ±2 kJ/mol)

O=C(F)C1PC1=S → O/C(F)=C\P=C=S

9
reactant, positions in Å
O -0.88 -1.14 1.25
C -0.65 0.01 1.06
F -1.08 0.96 1.91
C 0.10 0.62 -0.06
P -0.25 0.03 -1.83
C 1.15 -0.20 -0.71
S 2.58 -0.82 -0.41
H 0.27 1.68 0.02
H -0.84 -1.19 -1.41

9
transition state, 111 kJ/mol above the reactant
O 0.71 0.63 1.54
C -0.19 -0.11 1.10
F -1.16 -0.42 1.91
C -0.19 -0.61 -0.23
P 1.54 -0.31 -0.99
C 0.05 0.52 -1.28
S -0.92 1.58 -1.99
H -0.88 -1.39 -0.48
H 1.43 0.56 0.57

9
product, 20 kJ/mol relative to the reactant
O 0.12 0.93 1.37
C -0.26 -0.31 1.10
F -1.01 -0.76 2.09
C 0.02 -1.08 0.03
P 1.12 -0.58 -1.31
C 0.37 0.85 -1.70
S -0.25 2.23 -2.08
H -0.39 -2.08 0.02
H 0.66 1.25 0.63

Bond lengths, start to saddle to product (Å; atoms in order): C4–C6 1.48, 1.55, 2.62; P5–H9 1.41, 1.79, 2.71; O1–H9 2.66, 1.22, 0.97


C/C=C/C(C)=C(\C)NN → C=C(NN)[C@@]1(C)C[C@@H]1C

23
reactant, positions in Å
C -1.71 2.15 2.33
C -1.22 1.06 1.43
C 0.08 0.81 1.19
C 0.62 -0.24 0.32
C 1.73 -1.05 0.95
C 0.13 -0.51 -0.91
C -0.89 0.32 -1.64
N 0.51 -1.68 -1.60
N 0.92 -1.47 -2.95
H -2.34 1.74 3.12
H -0.88 2.68 2.80
H -2.31 2.87 1.78
H -1.97 0.44 0.95
H 0.82 1.40 1.73
H 1.35 -1.87 1.55
H 2.31 -0.41 1.61
H 2.42 -1.46 0.21
H -0.60 0.41 -2.68
H -0.98 1.30 -1.19
H -1.86 -0.17 -1.61
H 1.18 -2.22 -1.07
H 0.75 -2.33 -3.46
H 1.92 -1.27 -2.99

23
transition state, 293 kJ/mol above the reactant
C -1.60 1.87 2.61
C -1.25 0.88 1.56
C -0.16 1.01 0.65
C 0.45 -0.27 0.17
C 1.17 -1.19 1.10
C 0.26 -0.47 -1.16
C -0.54 0.49 -1.89
N 0.80 -1.60 -1.82
N 1.05 -1.42 -3.21
H -1.72 1.39 3.59
H -0.84 2.64 2.70
H -2.55 2.36 2.39
H -1.92 0.03 1.41
H 0.59 1.73 1.00
H 0.55 -2.02 1.44
H 1.51 -0.65 1.98
H 2.05 -1.63 0.63
H -0.31 0.69 -2.93
H -0.47 1.46 -0.41
H -1.58 0.60 -1.62
H 1.59 -1.98 -1.33
H 0.96 -2.32 -3.65
H 1.98 -1.08 -3.37

23
product, 31 kJ/mol relative to the reactant
C -0.99 0.17 2.52
C -1.02 0.49 1.05
C -0.46 1.78 0.51
C 0.21 0.48 0.17
C 1.57 0.19 0.79
C 0.03 -0.07 -1.20
C 0.01 0.68 -2.31
N -0.14 -1.46 -1.20
N 0.01 -2.10 -2.45
H -0.99 -0.90 2.69
H -0.11 0.59 3.00
H -1.86 0.59 3.02
H -1.91 0.15 0.53
H 0.06 2.42 1.22
H 1.73 -0.87 0.94
H 1.68 0.68 1.75
H 2.36 0.56 0.13
H -0.11 0.24 -3.28
H -1.00 2.30 -0.26
H 0.10 1.75 -2.22
H 0.36 -1.90 -0.45
H -0.52 -2.96 -2.43
H 0.99 -2.32 -2.63

Bond lengths, start to saddle to product (Å; atoms in order): C7–H19 1.09, 1.78, 2.80; C2–C4 2.51, 2.47, 1.51; C3–H19 2.65, 1.19, 1.08